Calculated reactions, lowest barriers found (gas phase, electronic energies; ±3 kJ/mol)

product, reaction energy, barrier (kJ/mol)

# CC[C@@]1(C)CN[C@H]1C=N
C/C=C(/C)CN/C=C\N	-4	217